Easiest reactions found, calculated (gas phase, no zero-point energy; relative to separate molecules; closed-shell steps only; ±0.6 kcal/mol)

reactant: C=COC.COCOCOC
product: COCO[C@@H](OC)[C@@H](C)OC
barrier: 98.1 kcal/mol
reaction energy: -21.2 kcal/mol

* * *

reactant: C=COC.COCOCC(=O)OC
product: COCCO/C(=C/OCOC)OC
barrier: 59.7 kcal/mol
reaction energy: 22.6 kcal/mol

* * *

reactant: C=COC.COCOCCC(=O)O
product: CO/C=C/C(O)(O)CCOCOC
barrier: 67.5 kcal/mol
reaction energy: -0.8 kcal/mol

reactant: C=COC.COCOCCC(=O)O
product: COC(C)COCOCCC(=O)O
barrier: 93.5 kcal/mol
reaction energy: -22.2 kcal/mol

* * *

reactant: C=COC.COCOCC(N)=O
product: COCOCC(=O)NC(C)OC
barrier: 54.1 kcal/mol
reaction energy: -22.5 kcal/mol

reactant: C=COC.COCOCC(N)=O
product: COCCNC(=O)COCOC
barrier: 79.1 kcal/mol
reaction energy: -16.9 kcal/mol

reactant: C=COC.COCOCC(N)=O
product: COCOC(C[CH-][OH+]C)C(N)=O
barrier: 88.4 kcal/mol
reaction energy: 46.2 kcal/mol